Loss of methanol, calculated (electronic energies, gas phase; closed-shell steps only; machine-learned potential, ±0.6 kcal/mol)

barrier in kcal/mol
COC/C=C/C(O)[Si](C)(C)C → C=C/C=C(\O)[Si](C)(C)C.CO: 78.9
CO[C@@H](CS)C[C@H](C)Br → CC(Br)/C=C/CS.CO: 67.3
CNN(OC)C(S)=C(C)C → C=C(C)/C(S)=N/NC.CO: 30.8
COC/C=C/C(O)F → C=C=CC(O)F.CO: 77.6
CO/C=C/C(O)C1CCC1 → C#CC(O)C1CCC1.CO: 80.0
B/C(=C/O)COC → BC(=C)C=O.CO: 24.2